Easiest reactions found, calculated (electronic energies, gas phase; products apart; machine-learned potential)

reaction, barrier, reaction energy (kcal/mol)
C=C(PC)C(F)(CC)OC>>C=O.CC/C(F)=C(/C)PC  52 ± 1  14 ± 1
C=C(PC)C(F)(CC)OC>>C=O.CC/C(F)=C(\C)PC  55 ± 1  16 ± 1
C=C(PC)C(F)(CC)OC>>CC[C@@](F)(OC)[C@@H]1CP1C  59 ± 2  -4 ± 1
C=C(PC)C(F)(CC)OC>>CCC(F)(OC)/C(C)=P\C  62 ± 1  -1 ± 1
C=C(PC)C(F)(CC)OC>>C=C.CO/C(F)=C(\C)PC  62 ± 1  30 ± 1
C=C(PC)C(F)(CC)OC>>C=C(PC)/C(F)=C\C.CO  76 ± 1  25 ± 1
C=C(PC)C(F)(CC)OC>>C=C(PC)C(=O)CC.CF  77 ± 1  9 ± 1
C=C(PC)C(F)(CC)OC>>CC[C@@]1(F)OCC[C@H]1PC  99 ± 1  -21 ± 1
C=C(PC)C(F)(CC)OC>>CO[C@@]1(F)CCC[C@H]1PC  103 ± 1  -15 ± 1